Easiest reactions found, calculated (gas phase, electronic energies; products apart; closed-shell steps only; machine-learned potential)

reaction, barrier, reaction energy (kcal/mol)
CCN1CSCCP1>>C1CSCNP1.C=C  74.4 ± 0.6  18.9 ± 0.6
CCN1CSCCP1>>C=CPN(CC)CS  76.0 ± 2.1  19.4 ± 0.6
C=C/C(C)=C(\O)COC>>C/C=C(/C)C(=O)COC  30.5 ± 0.4  -5.3 ± 0.4
C=C/C(C)=C(\O)COC>>C=CC(C)C(=C)O.C=O  56.6 ± 0.4  14.0 ± 0.4
C=C/C(C)=C(\O)COC>>C=CC(=C)C(=C)O.CO  77.1 ± 0.4  18.3 ± 0.4
C=C/C(C)=C(\O)COC>>C=CC(C)=C=COC.O  90.3 ± 0.4  26.6 ± 0.4
C=C/C(C)=C(\O)COC>>C=CC(C)=C=O.COC  104.3 ± 0.4  20.5 ± 0.4